Isomers by computed energy, kJ/mol (gas phase, no zero-point energy; best shapes found; machine-learned potential, ±2 kJ/mol)

isomer,energy
CS(=O)/C=C\CO,0
C[S+](O)/C=C\[CH-]O,89
[CH2-][S+](O)/C=C\CO,117

---

isomer,energy
CCC1=NCO/C1=C/CO,0
CCC1=NCOC12CCO2,16
C=N[C@]1(CC)C(=O)[C@H]1CO,154

---

isomer,energy
OC/C=C/Cc1ccccc1,0
O/C=C/[C@H]1C[C@]12C=CC=CC2,152
OC[C@H]1[C@H]2C=C[C@@H]3C(=C2)C[C@H]13,271

---

isomer,energy
C=CCCCC(=O)F,0
CC1=CCCC(F)O1,7
FC1CCC=CCO1,54
C=C/C=C\CC(O)F,71
C=CC(F)CCC=O,76
FCC1CC=CCO1,77

---

isomer,energy
O=C=C=CBCl,0
O=C(Cl)C1=CB1,38
O=C=C1BC1Cl,90
[O+]#CC#C[BH2-]Cl,97
BC(Cl)=C=C=O,147

---

isomer,energy
CS/C(O)=C\[SiH2]O,0
O[C@H]1[SiH2]CS[C@@H]1O,100
CSC(O)C(=O)[SiH3],156
CS[C@H](O)[C@H]1O[SiH2]1,156